Calculated start, saddle point and product (gas phase, no zero-point energy; from a machine-learned potential, ±3 kJ/mol)

CN(C)C(=O)CC(=O)O → C=C(O)N(C)C.O=C=O (loss of carbon dioxide)

Start (Å)
C 1.03 -0.10 -1.03
C 0.08 0.58 -0.05
O -0.02 1.81 -0.00
N -0.63 -0.22 0.76
C -1.62 0.36 1.66
C -0.56 -1.67 0.73
C 1.67 0.76 -2.11
O 2.30 0.23 -2.99
O 1.53 2.08 -2.03
H 0.54 -0.92 -1.54
H 1.86 -0.54 -0.46
H -1.63 1.43 1.52
H -1.36 0.12 2.69
H -2.60 -0.05 1.44
H -0.80 -2.04 1.73
H 0.44 -2.01 0.49
H -1.27 -2.10 0.03
H 0.95 2.26 -1.25

Saddle point (Å), 117 kJ/mol above the start
C 1.46 -0.10 -0.66
C 0.50 0.43 0.20
O 0.46 1.75 0.40
N -0.45 -0.27 0.83
C -1.65 0.38 1.34
C -0.49 -1.71 0.71
C 0.96 0.81 -2.42
O 0.89 -0.05 -3.23
O 0.93 1.99 -2.17
H 1.47 -1.16 -0.86
H 2.42 0.39 -0.66
H -1.44 1.42 1.56
H -1.96 -0.13 2.25
H -2.46 0.32 0.61
H -1.08 -2.10 1.54
H 0.51 -2.12 0.78
H -0.95 -2.03 -0.23
H 0.80 2.15 -0.43

Product (Å), +66 kJ/mol from the start
C 1.50 -0.24 -0.50
C 0.60 0.31 0.33
O 0.52 1.65 0.54
N -0.31 -0.37 1.11
C -1.66 0.18 1.18
C -0.28 -1.81 1.02
C 0.51 1.57 -2.99
O 0.06 0.72 -3.64
O 0.96 2.43 -2.36
H 1.51 -1.30 -0.71
H 2.29 0.37 -0.93
H -1.61 1.25 1.30
H -2.16 -0.25 2.05
H -2.24 -0.06 0.29
H -0.93 -2.22 1.79
H 0.73 -2.17 1.19
H -0.62 -2.18 0.05
H 1.02 2.09 -0.16

Changing bonds at start, saddle and product (Å; atoms numbered as listed): C1-C7 1.53, 2.04, 3.23; O9-H18 0.99, 1.75, 2.23; O3-H18 1.64, 0.98, 0.96


O=CC1=CCCS1(=O)=O → O=CC1=S(=O)(O)CC=C1 ([1,5] hydrogen shift)

Start (Å)
C -1.44 0.60 0.57
C -0.14 1.27 1.05
C 1.01 0.43 0.57
C 0.73 -0.49 -0.35
S -0.97 -0.45 -0.80
O -1.11 0.27 -2.03
O -1.56 -1.75 -0.67
C 1.69 -1.42 -1.01
O 2.85 -1.46 -0.69
H -2.19 1.30 0.21
H -1.86 -0.05 1.33
H -0.13 1.36 2.13
H -0.04 2.28 0.64
H 2.01 0.57 0.94
H 1.27 -2.06 -1.79

Saddle point (Å), 234 kJ/mol above the start
C -1.51 0.64 0.22
C -0.36 0.96 1.18
C 0.85 0.79 0.47
C 0.79 -0.12 -0.58
S -0.76 -0.84 -0.40
O -0.71 -1.57 0.94
O -1.31 -1.60 -1.46
C 1.88 -0.66 -1.38
O 3.00 -0.20 -1.36
H -1.63 1.37 -0.59
H -2.46 0.38 0.68
H -0.48 1.75 1.91
H -0.43 -0.54 1.54
H 1.80 1.22 0.77
H 1.62 -1.52 -2.02

Product (Å), +139 kJ/mol from the start
C -1.52 0.69 0.27
C -0.37 1.49 0.83
C 0.83 1.04 0.44
C 0.83 -0.14 -0.42
S -0.71 -0.74 -0.43
O -0.91 -1.85 0.72
O -1.31 -1.33 -1.58
C 1.93 -0.75 -1.10
O 3.07 -0.33 -1.05
H -2.02 1.19 -0.56
H -2.26 0.34 0.99
H -0.54 2.36 1.45
H -0.19 -1.75 1.36
H 1.78 1.50 0.69
H 1.68 -1.65 -1.70

Bond lengths, start to saddle to product (Å; atoms in order): C2-H13 1.09, 1.54, 3.29; O6-H13 3.51, 1.22, 0.97